[3,3] sigmatropic shift, calculated barrier and reaction energy (gas phase, no zero-point energy; closed-shell steps only)

barrier, reaction energy in kcal/mol
C=CC(C)(O)C/C(Br)=C/O>>C=C(Br)C(O)C/C=C(/C)O  43.0 ± 0.7  -2.6 ± 0.7
C#C[C@H]1N[C@H]1C(=O)O>>OC1=CNC=C=CO1  43.7 ± 0.6  26.7 ± 0.6
NC[C@]12COC=C[C@H]1CC2=O>>C=C1O[C@H]2C=C[C@]1(CN)CO2  44.3 ± 0.8  5.7 ± 0.8
C=C/C=C1/CSC(=C)N1>>C=CC1CC(=S)NC1=C  67.3 ± 2.1  -13.2 ± 0.6
C=NC(C)(C=O)OC#N>>C/C(C=O)=N/CN=C=O  17.5 ± 0.6  -25.2 ± 0.6
C=CN(NCCl)S/C(N)=C/C>>CC(C/C=N/NCCl)C(N)=S  20.6 ± 0.8  -34.2 ± 0.8
C=C(O)OC(O)/N=C\C>>CC(CC(=O)O)/N=C\O  28.0 ± 0.7  -39.2 ± 0.7
CC1(N(N)C#N)CC=C1CO>>CC1=C(CO)C(N=C=NN)C1  42.0 ± 0.8  8.8 ± 0.8
CC(=N)CCC1=CC1>>C=C(C)NC1CC1=C  39.5 ± 0.6  -4.2 ± 0.6
O=C1C=CCO1>>C=CC1OC1=O  68.2 ± 0.2  37.1 ± 0.2